Computed activation energies (gas phase, no zero-point energy; relative to separate molecules)

product, barrier (kcal/mol)

From C#C[SiH](N=C)N(C=C)SC
C#C[SiH](N=C)/N=C\C.C=S	44.8 ± 0.7
C#C[SiH](N=C)/N=C/C.C=S	47.4 ± 0.7
C#C[Si-](N=C)/[N+](=C\C)SC	49.3 ± 0.7  ([1,4] hydrogen shift)
C#C[Si](N=C)(NC=C)SC	70.7 ± 2.1
C=N[Si]1=C=CCCN1SC	75.2 ± 0.7

From CNOC(=O)Cl.NSC(N)=C=O
CNOC(O)(Cl)C(=O)C(=N)SN	32.8 ± 0.8  (addition)